Easiest reactions found, calculated (gas phase, no zero-point energy; relative to the pair in contact; products in contact; ±3 kJ/mol)

# C=[NH2+].CN(C)/C=C/CO

| product | barrier (kJ/mol) | reaction energy (kJ/mol) | kind |
|---|---|---|---|
| C=N.C[NH+](C)/C=C/CO | 5 | -13 | hydrogen transfer between molecules |
| C[N+](C)=CC(CN)CO | 40 | -103 | addition |
| C=CC=[N+](C)C.NCO | 50 | -27 | substitution at oxygen |

# CN(C)/C=C\c1ccco1.C[O-]

| product | barrier (kJ/mol) | reaction energy (kJ/mol) | kind |
|---|---|---|---|
| CN(C)/C=[C-]\c1ccco1.CO | 52 | 39 | hydrogen transfer between molecules |